Loss of ethylene, calculated (electronic energies, gas phase; products apart; closed-shell steps only; from a machine-learned potential, ±0.6 kcal/mol)

(barrier, reaction energy; kcal/mol)
CC[C@](F)(C=S)[C@@H](N)OC>>C=C.COC(N)/C(F)=C\S  51.3  30.0
C=CC(C=O)(CC)CF>>C=C.C=C/C(=C\O)CF  57.0  29.3
CCON(C)BCCl>>C=C.CN(O)BCCl  65.1  22.2
CCO/C(CC1=NC1)=N/C=S>>C=C.O/C(CC1=NC1)=N/C=S  69.4  21.1
CCC1(C(=O)C(C)(C)C)CC1>>C=C.CC(C)(C)C(O)=C1CC1  70.5  45.8
C=CC(C)(O)C(C)=C=CC>>C=C.CC=C=C(C)C(C)=O  84.9  7.6